Addition: 15 computed examples (electronic energies, gas phase; relative to separate molecules; closed-shell steps only; machine-learned potential)

barrier, reaction energy in kcal/mol
CN=[N+]=[N-].COC[Si](C)(C)C>>CN[N+](=[N-])COC[Si](C)(C)C  79.7 ± 0.8  14.1 ± 0.8
COC.c1c[nH]cn1>>COCC1C=NCN1  68.5 ± 0.6  3.0 ± 0.6
COCOc1ccccc1.O=[O+][O-]>>COCOc1cccc(OOO)c1  38.4 ± 2.1  -42.6 ± 0.5
C=P.COCc1ccc(Cl)cc1>>C=PC1(COC)C=CC(Cl)=CC1  44.3 ± 0.9  6.7 ± 0.9
C=[N+]=[N-].COCC(F)(F)F>>C/N=N\COCC(F)(F)F  46.4 ± 0.7  -9.9 ± 0.7
C=P.COCB(O)O>>COCB(O)OPC  35.6 ± 0.6  -29.5 ± 0.6
COCC(N)=O.P>>COCC(N)OP  65.2 ± 0.5  0.9 ± 0.5
C#N.C=C(C)COC>>C=C(CC=N)COC  34.3 ± 0.6  -7.2 ± 0.6
C=CN(C)C.COCOC(C)=O>>C=C(OCOC)OC(C)N(C)C  34.1 ± 0.8  11.3 ± 0.8
C/C=N\NC=O.NC([SiH3])CO>>CCN(NC=O)[SiH2]C(N)CO  45.9 ± 0.8  -36.9 ± 0.8
C#N.C=C(C)COC>>C=NC/C(C)=C/OC  42.3 ± 0.6  -3.3 ± 0.6
COCc1ccc(Cl)cc1.Cl>>COCC1=CCC(Cl)(Cl)C=C1  51.2 ± 0.8  16.4 ± 0.8
COC.O=[O+][O-]>>COCOOO  19.7 ± 2.0  -50.7 ± 0.2
C=CN(C)C.COC>>COCC(C)N(C)C  75.1 ± 0.6  -20.1 ± 0.6
C#N.COCN(C)C>>CN(C)COCC=N  94.4 ± 0.6  -7.7 ± 0.6